Loss of carbon monoxide, calculated barrier and reaction energy (electronic energies, gas phase; products apart; closed-shell steps only)

barrier, reaction energy in kcal/mol
C=C1OC(=O)[SiH2]1 | C=C1O[SiH2]1.[C-]#[O+] | 29 ± 1 | 8 ± 1
C=CP(F)C=O | C/C=P/F.[C-]#[O+] | 33 ± 1 | -7 ± 1
C=CN(C)CC(=O)Cl | C=CN(C)CCl.[C-]#[O+] | 40 ± 1 | 7 ± 1
O=C=C(F)[C@]1(Cl)C[C@@H]1O | O=CC/C(Cl)=C/F.[C-]#[O+] | 46 ± 1 | -28 ± 1
CN(C)C(=O)CC=O | C=C(O)N(C)C.[C-]#[O+] | 48 ± 1 | 22 ± 1
C=C1CCCC(=O)C1=O | C=C1CCCC1=O.[C-]#[O+] | 60 ± 1 | -1 ± 1
O=CC1=CCCS1(=O)=O | O=S1(O)=C=CCC1.[C-]#[O+] | 65 ± 1 | 57 ± 1
O=C1OCCC1NO | OCC/C=N/O.[C-]#[O+] | 72 ± 1 | 18 ± 1
O=C=C1CC=CC1O | OC1C=CC=C1.[C-]#[O+] | 73 ± 2 | 2 ± 1
CC1CC(=O)OCC1=O | CC1COCC1=O.[C-]#[O+] | 101 ± 1 | 22 ± 1